Computed reactions, easiest found (gas phase, electronic energies; reactants and products apart; closed-shell steps only)

reaction, barrier, reaction energy (kJ/mol)
OCC1C=C(C2CC2)C1>>C=C(/C=C\CO)C1CC1  159 ± 2  -20 ± 2
OCC1C=C(C2CC2)C1>>C1=CC(C2CC2)C1.C=O  216 ± 2  100 ± 2
OCC1C=C(C2CC2)C1>>C1CC1[C@H]1C[C@@H]2CO[C@@H]21  305 ± 2  44 ± 2
OCC1C=C(C2CC2)C1>>CC/C=C1/C=C(CO)C1  331 ± 2  -29 ± 2
OCC1C=C(C2CC2)C1>>CC/C=C1\C=C(CO)C1  338 ± 2  -28 ± 2
OCC1C=C(C2CC2)C1>>C1=C(C2CC2)CC1.C=O  390 ± 2  85 ± 2
CN=C=CC1OS1>>CN=C=CC(=O)S  210 ± 9  -179 ± 2
CN=C=CC1OS1>>C[N+]([S-])=C=CC=O  211 ± 3  -8 ± 2
N#CC(=O)CO.ON1CN(O)P1>>N=C(ON1CN(O)P1)C(=O)CO  202 ± 4  -70 ± 4
CNSCC(F)SN=O>>CNSCC(F)=S.N=O  179 ± 3  107 ± 3
CNSCC(F)SN=O>>CNS/C=C/F.ON=S  255 ± 3  126 ± 3
CNSCC(F)SN=O>>CNS/C=C/SN=O.F  265 ± 3  46 ± 3
CCP(N)CO>>C=P(N)(O)CC  291 ± 2  -42 ± 2
CCP(N)CO>>CC.[NH2+]=[PH]=C[O-]  293 ± 2  71 ± 2
CCP(N)CO>>CCP=N.CO  366 ± 2  120 ± 2
CCP(N)CO>>CC.N=PCO  373 ± 2  106 ± 2
Nc1ccc(C2C=C(CCO)C2)cc1>>C=C(/C=C/c1ccc(N)cc1)CCO  123 ± 4  -54 ± 4
C[Si@]1(O)C[C@H]1S.NC=C=C(O)Cl>>C[Si@]1(O)C[C@H]1S.N=C/C=C(\O)Cl  38 ± 4  -88 ± 4
C#CCC1C=CC1>>C#CC/C=C/C=C  148 ± 1  -47 ± 1
C#CCC1C=CC1>>C1=CC=C1.C=C=C  327 ± 1  253 ± 1
N#CC#CCCCl>>C=CC#CC#N.Cl  263 ± 2  67 ± 2
N#CC#CCCCl>>C=C=C(C#N)CCl  325 ± 9  7 ± 2
N#CC#CCCCl>>N#C/C=C1\CC1Cl  430 ± 2  28 ± 2
N#CC#CCCCl>>N=C=C=C1CC1Cl  436 ± 2  187 ± 2
OP1CNC1.[C-]#[N+]NC=O>>C#[N+][NH-].O=CN1CP(O)C1  110 ± 3  5 ± 3
C=CO[C@]1(F)O[C@H]1OC>>C=COC(OC)C(=O)F  127 ± 3  -110 ± 3
C=CO[C@]1(F)O[C@H]1OC>>COC(CC=O)C(=O)F  135 ± 3  -175 ± 3
CCC[C-]1[S+]2OC12Cl.CN=C1COC1>>C=NC1([C@]2(Cl)OS[C@H]2CCC)COC1  153 ± 4  -107 ± 4
CCC[C-]1[S+]2OC12Cl.CN=C1COC1>>C=NC1([C@]2(CCC)SO[C@H]2Cl)COC1  175 ± 4  -88 ± 4